Easiest reactions found, calculated (electronic energies, gas phase; relative to separate molecules; products in contact; ±0.7 kcal/mol)

product, barrier, reaction energy (kcal/mol)

CNC.N=C=NCCC(=O)O
C[NH2+]C.N#CNC/C=C(\[O-])O	37.1	7.2
CNC/C(N)=N\CCC(=O)O	78.1	-22.8


C=CCN=C=N.CNC
CC(CN=C=N)N(C)C	44.7	-23.2


CNC.N#CCN=C=N
CN(C)C(=N)CN=C=N	42.5	-17.3